Lowest calculated barriers found (gas phase, no zero-point energy; products apart; closed-shell steps only; ±3 kJ/mol)

CC/C(C)=N/OCNN

| product | barrier (kJ/mol) | reaction energy (kJ/mol) | kind |
|---|---|---|---|
| C=NN.CC/C(C)=N/O | 238 | 53 |  |
| C=NN.CCC(C)N=O | 243 | 127 |  |